Isomers by computed energy, kcal/mol (electronic energies, gas phase; best shapes found; from a machine-learned potential, ±0.4 kcal/mol)

C[C@H]1S[C@]1(F)Cl < C/C(S)=C(\F)Cl < C=CC(F)(S)Cl
0.0, 0.7, 3.0